Isomers, calculated energies in kJ/mol (gas phase, no zero-point energy; best shapes found; ±3 kJ/mol)

isomer,energy
CC1(C)SNN=CC1=C=O,0
CC1(C)SN=NC=C1C=O,5
C[C@@]12C[C@]1(C=O)C=NNS2,43
CC1(C)C(=C=O)C=N[NH+]1[S-],88
CC1(C)SN=N[C@@H]2C(=O)[C@@H]21,108
CC1(C)SN=NC2C(O)=C21,187